Computed activation energies (gas phase, no zero-point energy)

Reactant: C=CC(=C)C(=C)BC
Product: C=CC1=C(BC)CC1
Barrier: 1.72 ± 0.02 eV

Reactant: C=CC(=C)C(=C)BC
Product: C=C(BC)C1=CCC1
Barrier: 1.89 ± 0.03 eV

Reactant: C=CC(=C)C(=C)BC
Product: C=C1BCCC=C1C
Barrier: 2.34 ± 0.09 eV

Reactant: C=CC(=C)C(=C)BC
Product: C=C/C(C)=C1\CB1C
Barrier: 2.80 ± 0.09 eV

Reactant: C=CC(=C)C(=C)BC
Product: C=C1B(C)CC=C1C
Barrier: 3.01 ± 0.03 eV